Loss of ammonia, calculated barrier and reaction energy (gas phase, no zero-point energy; products apart; closed-shell steps only; machine-learned potential, ±3 kJ/mol)

barrier, reaction energy in kJ/mol
C#COCC(N)(O)CN | C#COCC(=O)CN.N | 167 | 54
CCCN[C@@H](N)[C@@H](C)O | CCC/N=C/C(C)O.N | 231 | 44
C=C(C)N(C(C)=S)C(C)(N)N | C=C(C)N(C(=C)N)C(C)=S.N | 300 | 68
CCN1CCC(C)(N)C1 | CCN1CC=C(C)C1.N | 313 | 66
CCC[C@@H](N)[C@H](CC)CO | CC/C=C/C(CC)CO.N | 316 | 50
CCCCC(C)CN | C=C(C)CCCC.N | 316 | 48